Computed reactions and their energies (gas phase, no zero-point energy; reactants and products apart; closed-shell steps only; ±0.03 eV)

**CC1CB1C=O.N=C=C1C=NC1**

| product | reaction energy (eV) |
|---|---|
| C=[N+]=CC#CN[B-]1(C=O)CC1C | -1.37 |

**COC(=O)/C(=C\N)[SiH2]O**

| product | reaction energy (eV) |
|---|---|
| CO.[NH2+]=CC(=C=O)[SiH2][O-] | 3.09 |
| CO.N=CC(=C=O)[SiH2]O | 1.69 |
| COC(=O)/C(CN)=[SiH]\O | 1.21 |
| C=O.NCC(=C=O)[SiH2]O | 1.88 |

**CC/C(CCF)=C(\C)N**

| product | reaction energy (eV) |
|---|---|
| C=C/C(CC)=C(/C)N.F | 0.45 |
| C=C(CC)C(C)=N.CF | 0.89 |
| CCC(CCF)C(C)=N | -0.08 |
| C.C=C(N)C(=C)CCF | 0.88 |
| C.CCC(=C=N)CCF | 1.21 |